Calculated reaction path (gas phase, electronic energies; ±0.8 kcal/mol)

C/C=C(/C)CC(=O)N(S)CF → C[C@@H]1C(C(=O)N(S)CF)[C@H]1C

Reactant (Å):
C -0.10 2.66 -1.19
C 1.03 1.69 -1.39
C 1.31 0.61 -0.66
C 2.43 -0.31 -1.02
C 0.53 0.21 0.56
C -0.47 -0.89 0.26
O -0.72 -1.27 -0.86
N -1.10 -1.49 1.37
S -0.95 -0.90 2.95
C -2.14 -2.43 1.12
F -3.37 -1.78 1.11
H 0.27 3.68 -1.12
H -0.78 2.63 -2.04
H -0.68 2.45 -0.29
H 1.66 1.89 -2.25
H 3.16 -0.38 -0.21
H 2.95 0.03 -1.92
H 2.06 -1.32 -1.21
H 1.21 -0.14 1.34
H -0.01 1.04 1.00
H -1.97 -0.03 2.94
H -2.18 -3.15 1.93
H -1.99 -2.88 0.15

Transition state (Å), 67 kcal/mol above it:
C -0.44 1.78 -1.51
C 0.95 1.27 -1.50
C 1.51 0.50 -0.47
C 2.98 0.16 -0.52
C 0.71 -0.26 0.52
C -0.59 -0.79 0.23
O -1.07 -0.86 -0.90
N -1.31 -1.39 1.31
S -0.95 -1.07 2.93
C -2.60 -1.90 1.02
F -3.56 -0.90 1.16
H -0.52 2.72 -2.04
H -1.12 1.04 -1.96
H -0.81 1.90 -0.49
H 1.63 1.60 -2.28
H 3.38 0.04 0.48
H 3.54 0.92 -1.04
H 3.10 -0.80 -1.04
H 1.20 -0.49 1.45
H 1.22 1.25 0.40
H -1.62 0.09 3.08
H -2.85 -2.68 1.74
H -2.63 -2.24 -0.00

Product (Å), at 4 kcal/mol:
C -0.15 2.96 -0.39
C 0.22 1.54 -0.71
C 1.42 0.90 -0.11
C 2.32 -0.01 -0.89
C 0.02 0.48 0.34
C -0.49 -0.84 -0.10
O -0.52 -1.18 -1.27
N -0.91 -1.74 0.89
S -0.99 -1.38 2.54
C -1.56 -2.95 0.47
F -2.94 -2.77 0.47
H 0.39 3.66 -1.03
H -1.21 3.13 -0.53
H 0.09 3.20 0.65
H -0.01 1.19 -1.71
H 2.83 -0.72 -0.23
H 3.08 0.57 -1.41
H 1.76 -0.58 -1.63
H -0.27 0.80 1.32
H 1.92 1.49 0.65
H -2.25 -0.93 2.60
H -1.34 -3.74 1.18
H -1.25 -3.18 -0.54

Changing bonds at start, saddle and product (Å; atoms numbered as listed): C5–H20 1.09, 1.60, 2.18; C2–C5 2.50, 2.55, 1.51; C3–H20 2.16, 1.18, 1.08